Ring opening, calculated (electronic energies, gas phase; from a machine-learned potential)

reaction energy, barrier in kJ/mol
F[C@@H]1OC2=CC[C@H]1C=C2 → C=CC1=CC=CC(F)O1: -220 ± 3, 78 ± 3
Cl[C@@H]1CCO[C@@]12OP2 → [PH-]/[O+]=C1\OCCC1Cl: +103 ± 2, 173 ± 9
CC1(NCP)C=C1S → C/C(=C/[C]S)NCP: -15 ± 2, 84 ± 2
C[C@@H](C#N)[C@@H]1C=CC1=O → CC(C#N)/C=C/C=C=O: -10 ± 3, 119 ± 3
CNC1(C=S)C=CCO1 → C/[NH+]=C(C=S)/C=C\C[O-]: +179 ± 9, 199 ± 9
NC1=CCP1F → C=C/C(N)=P/F: +2 ± 2, 78 ± 2
CC(C(N)=O)P1CN1 → [CH2-]/[NH+]=P/C(C)C(N)=O: +56 ± 2, 136 ± 2
C1CC2=C(C1)SCN=N2 → C=N/N=C1/CCCC1=S: +48 ± 3, 97 ± 3
N1NC2=C1NO2 → N=C1NOC1=N: -448 ± 2, 47 ± 2
C/C=C/[C@@H]1NO[C@@H]1N → C/C=C/C(C=[NH2+])N[O-]: +125 ± 9, 152 ± 9
CC1C2=C=NCN21 → C=[N+]1[C-](C#N)C1C: -212 ± 9, 28 ± 9
CONC1CC(C)=C1Cl → C=C(C)/C(Cl)=C\NOC: -19 ± 3, 163 ± 3